Calculated reactions, lowest barriers found (electronic energies, gas phase; reactants and products apart; closed-shell steps only; from a machine-learned potential)

# C#C[C@H]1[C@@H]2C[C@H]12.CC1C=CC=N1
1. CC1=N[C@H](/C=C/[C@H]2[C@@H]3C[C@H]23)C=C1; barrier 125 ± 4 kJ/mol; ΔE -174 ± 4 kJ/mol  (addition)


# CC#CC(=O)C(C)C/N=C/O
1. CC#CC(=O)C(C)CNC=O; barrier 153 ± 3 kJ/mol; ΔE -56 ± 3 kJ/mol  ([1,3] hydrogen shift)
2. C=CC(=O)C#CC.C=NCO; barrier 267 ± 3 kJ/mol; ΔE 168 ± 3 kJ/mol
3. CC1=C=C(O)C(C)CN=C1O; barrier 328 ± 3 kJ/mol; ΔE 9 ± 3 kJ/mol
4. CC=C=C1OC1(C)C/N=C/O; barrier 364 ± 9 kJ/mol; ΔE 133 ± 3 kJ/mol


# C/C=C(/NCC)C(C)(N)N
1. C=C.CCC(=N)C(C)(N)N; barrier 233 ± 3 kJ/mol; ΔE 62 ± 3 kJ/mol  (loss of ethylene)
2. CC/N=C(/CC)C(C)(N)N; barrier 268 ± 3 kJ/mol; ΔE 3 ± 3 kJ/mol  ([1,3] hydrogen shift)


# C=C(C)CC(C)C(C)C
1. C=C(C)C.C=CC(C)C; barrier 259 ± 2 kJ/mol; ΔE 96 ± 2 kJ/mol


# CO[C@]1(C)COC[C@H](C)C1
1. C=C1COCC(C)C1.CO; barrier 285 ± 2 kJ/mol; ΔE 80 ± 2 kJ/mol  (loss of methanol)
2. C=C(C)CC(C)(CO)OC; barrier 351 ± 2 kJ/mol; ΔE 46 ± 2 kJ/mol
3. COC(C)(C=O)CC(C)C; barrier 393 ± 9 kJ/mol; ΔE 15 ± 2 kJ/mol
4. CO[C@]1(C)C[OH+][CH-][C@H](C)C1; barrier 409 ± 2 kJ/mol; ΔE 351 ± 2 kJ/mol  ([1,2] hydrogen shift)


# C#CCCOS(=O)(=O)OC
1. C#CC=C.COS(=O)(=O)O; barrier 185 ± 3 kJ/mol; ΔE 59 ± 3 kJ/mol
2. C/C=C1/CCOS(=O)(=O)O1; barrier 340 ± 3 kJ/mol; ΔE -150 ± 3 kJ/mol
3. COS(=O)(=O)OCC1C=C1; barrier 341 ± 3 kJ/mol; ΔE 85 ± 3 kJ/mol
4. C=C=CS(=O)(=O)OC.C=O; barrier 374 ± 4 kJ/mol; ΔE 103 ± 3 kJ/mol  (loss of formaldehyde)